Calculated relative energies of isomers, kcal/mol (gas phase, no zero-point energy; best shapes found; from a machine-learned potential, ±0.8 kcal/mol)

NC1=[N+]([B-](F)(F)F)CB(O)O1  0.0
N=C1OB(O)C[NH+]1[B-](F)(F)F  18.5
[NH+]#CN(CB(O)O)[B-](F)(F)F  28.9
N#C[NH+](CB(O)O)[B-](F)(F)F  34.1
N=C(F)N(CB(O)O)B(F)F  40.4

COC1(F)[C@@H](C)B[C@@H]1C  0.0
B/C(C)=C(/C)C(F)OC  1.7
B[C@]1(C)[C@H](C)[C@@]1(F)OC  11.7